Easiest computed reactions found for CC#C/C=C/CCl, by partner (gas phase, electronic energies; relative to separate molecules; closed-shell steps only; ±3 kJ/mol)

| partner | products | barrier (kJ/mol) | reaction energy (kJ/mol) |
|---|---|---|---|
| hydrogen bromide | CC=C=CC(Br)CCl | 100 | -73 |
| hydrogen sulfide | CC=C=CC(S)CCl | 165 | -70 |
| water | CC#CCC(O)CCl | 238 | -57 |
| methanethiol | CC=C=CC(CCl)SC | 161 | -78 |
| phosphaethene | CC1=C=CC(CCl)PC1 | 51 | -113 |
| acetic acid | CC(=O)O/C(C)=C/C=C/CCl | 137 | -109 |
| formic acid | CC1=C=C[C@H](CCl)O[C@@H]1O | 173 | 79 |
| cyclopentadiene | CC1=C(/C=C/CCl)[C@H]2C=C[C@@H]1C2 | 97 | -145 |
| boron trifluoride | C/C(B(F)F)=C(F)\C=C\CCl | 146 | 18 |
| methanol | CO/C(C)=C/C=C/CCl | 208 | -142 |
| methyl hydroperoxide | CC=C=CC(CCl)OOC | 226 | -64 |